[1,3] hydrogen shift: 6 computed examples (electronic energies, gas phase; closed-shell steps only; from a machine-learned potential, ±0.5 kcal/mol)

(reaction energy, barrier; kcal/mol)
- CC(=O)OCC(=O)CO → C=C(O)OCC(=O)CO: 28, 78
- CC(C)C(O)C(=O)CS(C)=O → [CH2-][S+](O)CC(=O)C(O)C(C)C: 31, 53
- O=C(CC1CC1)C(O)O → OC(O)=C(O)CC1CC1: 11, 79
- O=C(CO)CCF → OC/C(O)=C/CF: 11, 69
- Cc1ccc(CC(=O)CO)cc1 → Cc1ccc(/C=C(/O)CO)cc1: 11, 67
- CC1NC=C=C(N)C1=O → CC1NC=CC(=N)C1=O: -42, 31